Easiest reactions found, calculated (electronic energies, gas phase; products apart)

Reactions of CC#CB(C)C1(F)NO1
1. CC#C[B-]1(C)O[NH+]=C1F; ΔE = -26 ± 3 kJ/mol; activation energy 92 ± 3 kJ/mol
2. CC#CB(C)OC(=N)F; ΔE = -340 ± 3 kJ/mol; activation energy 127 ± 3 kJ/mol
3. CC#CB(C)NC(=O)F; ΔE = -420 ± 3 kJ/mol; activation energy 131 ± 3 kJ/mol
4. CB=C=C(C)NC(=O)F; ΔE = -206 ± 3 kJ/mol; activation energy 151 ± 3 kJ/mol

---

Reactions of C=CO/C(C=C)=C\C
1. CC=C=CCCC=O; ΔE = -5 ± 1 kJ/mol; activation energy 189 ± 2 kJ/mol
2. C=C[C-](C=C)/[O+]=C\C; ΔE = 168 ± 8 kJ/mol; activation energy 190 ± 1 kJ/mol
3. C=CC1=CCCCO1; ΔE = -88 ± 1 kJ/mol; activation energy 250 ± 1 kJ/mol
4. C#C.C=CC(=O)CC; ΔE = 92 ± 1 kJ/mol; activation energy 256 ± 1 kJ/mol
5. C=C.C=CC(=O)C=C; ΔE = 45 ± 1 kJ/mol; activation energy 263 ± 1 kJ/mol
6. C=C=O.CC=C=CC; ΔE = 85 ± 1 kJ/mol; activation energy 276 ± 1 kJ/mol
7. C=C=C=CC.CC=O; ΔE = 123 ± 2 kJ/mol; activation energy 301 ± 1 kJ/mol